Computed reactions and their energies (gas phase, electronic energies; reactants and products apart; closed-shell steps only; machine-learned potential, ±3 kJ/mol)

From CCC#CC#CC(C)(N)C=O
  CCC#CC#CC(C)=N.[C-]#[O+].[H][H]   ΔE = 112 kJ/mol
  CC(N)(C=O)C=C=C=C1CC1   ΔE = 70 kJ/mol
  CCC#C/C=C1/NC1(C)C=O   ΔE = 23 kJ/mol

* * *

From N=C1CC2CN=C12
  C=NC1=CCC1=N   ΔE = -120 kJ/mol
  C=CCN=C=C=N   ΔE = -22 kJ/mol
  C=CCC(=N)C#N   ΔE = -232 kJ/mol
  NC1=C2N=CC2C1   ΔE = 43 kJ/mol
  N#CCC1C=NC1   ΔE = -196 kJ/mol
  CC1CN=C1C#N   ΔE = -201 kJ/mol

* * *

From C[C@H]1C=C[C@@H](N)S1
  CC(=S)C/C=C/N   ΔE = 56 kJ/mol

* * *

From COC1=CC(=O)C=CC1(N)[O-]
  COC1(N)C=C([O-])C=CC1=O   ΔE = -33 kJ/mol
  COC1=CC([O-])=CC(N)C1=O   ΔE = -8 kJ/mol

* * *

From C/N=C/CC=S.S[C@H]1C[C@@H](Cl)N1
  C/N=C/C[C@H](S)S[C@H]1C[C@@H](Cl)N1   ΔE = -86 kJ/mol

* * *

From CCNSC(N)N
  CCNS.N=CN   ΔE = 52 kJ/mol
  CCNSC=N.N   ΔE = 41 kJ/mol
  CCNC(N)SN   ΔE = 0 kJ/mol
  C=C.NSC(N)N   ΔE = 87 kJ/mol
  CC=N.NC(N)S   ΔE = 38 kJ/mol

* * *

From C[SiH2]N(C)C.OCC1=CC1
  CN(C)[Si@H](C)[C@H]1C[C@@H]1CO   ΔE = -251 kJ/mol
  CC1=CC1.CN(C)[SiH](C)O   ΔE = -209 kJ/mol
  C=CC(CO)C[SiH2]N(C)C   ΔE = -217 kJ/mol

* * *

From CC1=CC(F)(N(N)S)CCC1
  CC1=CC(F)(N([NH3+])[S-])CCC1   ΔE = 107 kJ/mol
  C[C@H]1CCC[C@@]2(F)[C-]1[NH2+]N2S   ΔE = 263 kJ/mol
  C[C@]12CCC[C@](F)(C1)N(S)N2   ΔE = -14 kJ/mol

* * *

From C=N[C@H](CC)[C@@]([SiH3])(S)CN
  CC[C@H]1N(C)[SiH2][C@]1(S)CN   ΔE = -72 kJ/mol
  CC[C@H]1NCNC[C@]1([SiH3])S   ΔE = -47 kJ/mol
  C/N=C/C([SiH3])(S)CN.C=C   ΔE = 86 kJ/mol
  C=N[C@H](CC)[C@H](CN)[SiH2]S   ΔE = -99 kJ/mol
  CC[C@H]1N(C)S[C@@]1([SiH3])CN   ΔE = 45 kJ/mol

* * *

From C[C@H]1CCN(N)[C@@H]1C
  C[C@H]1CC=N[C@@H]1C.N   ΔE = -56 kJ/mol
  CC[C@H](C)[C@@H](C)N=N   ΔE = 39 kJ/mol

* * *

From CCC(C)(C=N)CC
  C=C.CC/C(C)=C\N   ΔE = 113 kJ/mol
  C/C=C(\C)CC.C=N   ΔE = 113 kJ/mol
  CC.CCC(C)=C=N   ΔE = 116 kJ/mol

* * *

From C=C1CNPS1.CC(O)(O)N=O
  C[C@](O)(N=O)OC[C@@H]1CNPS1   ΔE = -52 kJ/mol
  O=NC(O)(O)CCC1CNPS1   ΔE = -83 kJ/mol